Partners for CC(=O)CCS: lowest calculated barriers found (electronic energies, gas phase; relative to separate molecules; closed-shell steps only; ±0.6 kcal/mol)

| partner | products | barrier (kcal/mol) | reaction energy (kcal/mol) |
|---|---|---|---|
| formonitrile oxide | CC(=O)CCS/C=N\O | 16 | -33 |
| methylenetrimethylphosphorane | C=C(CCS)OP(C)(C)(C)C | 17 | -13 |
| phosphaethene | CPO/C(C)=C/CS | 26 | -21 |
| methylamine | CNC(C)(O)CCS | 27 | -8 |
| phosphine | CC1(CCS)O[PH3]1 | 33 | 28 |
| hydroxylamine | CC(O)(CCS)NO | 35 | -11 |
| silane | CC(CCS)O[SiH3] | 37 | -36 |
| methanol | COC(C)(O)CCS | 37 | -11 |
| methanethiol | CSC(C)(O)CCS | 38 | -11 |
| methyl vinyl ether | COC(C)O/C(C)=C/CS | 38 | -7 |
| furan | CC(=O)CCSC1C=CCO1 | 39 | -3 |
| 1-methoxybutadiene | C/C=C\[C@@H](OC)[C@@H](CS)C(C)=O | 47 | -16 |
| isoprene | C=C(C)CCSCCC(C)=O | 57 | -18 |